Substituent effects on [R]C(=O)CCC(=O)CN, calculated (electronic energies, gas phase; lowest routes found; ±3 kJ/mol)

R = hydroxymethyl: NCC(=O)CCC(=O)CO → NCC1(O)CC=C(CO)O1

barrier, reaction energy (kJ/mol)
- trimethylsilyl  179  -9
- H  181  +23
- methyl  185  +18
- hydroxymethyl  187  +39
- 4-fluorophenyl  195  +28